Calculated relative energies of isomers, kcal/mol (gas phase, electronic energies; best shapes found; ±0.6 kcal/mol)

| isomer | energy |
|---|---|
| N=C(F)C(N)P | 0.0 |
| N=CC(N)(F)P | 4.7 |
| N[C@@]1(F)N[C@@H]1P | 17.7 |
| N/C(F)=[NH+]\[CH-]P | 42.4 |
| NC1(F)C2[PH3]N21 | 64.0 |

| isomer | energy |
|---|---|
| C/C=C\C(C)(CF)C(C)=O | 0.0 |
| C=C/C=C(\C)C(C)(O)CF | 8.5 |
| C=C(/C=C\C)C(C)(O)CF | 10.3 |
| C[C@@H]1C=C([C@@](C)(O)CF)C1 | 16.4 |
| C=C1[C@@H](CC)O[C@@]1(C)CF | 18.5 |